Easiest reactions found, calculated (gas phase, electronic energies; reactants and products apart; closed-shell steps only)

CC1=C(O)C=CCC1C

| product | reaction energy (kcal/mol) | barrier (kcal/mol) | kind |
|---|---|---|---|
| C[C@H]1C(O)=CC=C[C@H]1C | 0 ± 1 | 44 ± 1 | [1,5] hydrogen shift |
| C[C@H]1CC=CC(=O)[C@@H]1C | -12 ± 1 | 62 ± 1 | [1,3] hydrogen shift |
| CC1=CCC(C)C=C1O | -1 ± 1 | 63 ± 1 | [1,5] shift of a group |
| C[C@]12C[C@H]1CCC=C2O | +8 ± 1 | 64 ± 1 |  |
| C[C@H]1C(O)=C[C@@H]2C[C@]12C | +13 ± 1 | 70 ± 1 |  |
| C[C@H]1CC=C[C@]2(O)C[C@H]12 | +13 ± 1 | 73 ± 2 |  |


C=C=C1NC(F)C=CO1

| product | reaction energy (kcal/mol) | barrier (kcal/mol) | kind |
|---|---|---|---|
| C=C=C1N=CC=CO1.F | +9 ± 1 | 40 ± 1 | loss of hydrogen fluoride |
| C=CC1=NC(F)C=CO1 | -29 ± 1 | 43 ± 1 | [1,3] hydrogen shift |
| C=C=C=NC(F)/C=C\O | +15 ± 1 | 58 ± 1 |  |
| C=C1C(=N)OC1/C=C/F | -5 ± 1 | 59 ± 1 | [3,3] sigmatropic shift |
| C=C=C=NC(F)CC=O | +11 ± 1 | 64 ± 1 |  |


COC(=O)C#CCS

| product | reaction energy (kcal/mol) | barrier (kcal/mol) | kind |
|---|---|---|---|
| C=O.O=C=C=CCS | +31 ± 1 | 57 ± 1 | loss of formaldehyde |
| COC(O)=C=C=CS | +27 ± 1 | 61 ± 1 | [1,5] hydrogen shift |
| COC(=O)/C=C1\CS1 | -16 ± 1 | 63 ± 2 |  |


CC(C)(C)[N+]#CCC=N

| product | reaction energy (kcal/mol) | barrier (kcal/mol) | kind |
|---|---|---|---|
| CC(C)(C)[N+]#C/C=C\N | -17 ± 1 | 43 ± 1 | [1,3] hydrogen shift |
| CC(C)(C)[n+]1ccc[nH]1 | -26 ± 1 | 58 ± 1 |  |


C=C(C)N=O.OC[SiH](O)O

| product | reaction energy (kcal/mol) | barrier (kcal/mol) | kind |
|---|---|---|---|
| C/C(C[Si](O)(O)CO)=N/O | -53 ± 2 | 28 ± 2 | addition |
| CC(C)=NO[Si](O)(O)CO | -75 ± 2 | 44 ± 2 | addition |
| CC(COC[SiH](O)O)N=O | -12 ± 1 | 48 ± 1 | addition |
| CC(C)(N=O)O[SiH](O)CO | -16 ± 1 | 57 ± 1 | addition |


C=C[C@]1(CC)OCS[C@H]1C

| product | reaction energy (kcal/mol) | barrier (kcal/mol) | kind |
|---|---|---|---|
| C/C=C(/CC)C(C)SC=O | -6 ± 1 | 47 ± 1 |  |


C=N[C@](N)(NC)[C@@H](CC)OC

| product | reaction energy (kcal/mol) | barrier (kcal/mol) | kind |
|---|---|---|---|
| C=NC(=N)C(CC)OC.CN | +11 ± 1 | 50 ± 1 | loss of methylamine |
| C=N.CCC(OC)/C(N)=N/C | +5 ± 1 | 56 ± 1 |  |
| C=N/C(=N/C)C(CC)OC.N | +11 ± 1 | 63 ± 1 | loss of ammonia |
| C=N/C(N)=N/C.CCCOC | +7 ± 1 | 84 ± 2 |  |


C/N=C(\Cl)C#CN=C=O

| product | reaction energy (kcal/mol) | barrier (kcal/mol) | kind |
|---|---|---|---|
| CN=C=C=C=NC(=O)Cl | +7 ± 1 | 30 ± 1 | [1,5] shift of a group |
| CN1C(=O)N=C=C=C1Cl | +20 ± 1 | 36 ± 1 | ring closure (ring of 6) |


CS/C(C)=C1/CN=N1

| product | reaction energy (kcal/mol) | barrier (kcal/mol) | kind |
|---|---|---|---|
| C=C=C(C)SC.N#N | -44 ± 1 | 30 ± 2 | retro-[2+2] cycloaddition |
| C=NN=C=C(C)SC | +5 ± 1 | 40 ± 1 | ring opening |
| CS/C(C)=C1/C=[NH+][N-]1 | +24 ± 1 | 62 ± 1 | [1,2] hydrogen shift |
| CSC(C)C1=CN=N1 | +23 ± 1 | 81 ± 1 | [1,3] hydrogen shift |


C#CN1OC1N.C=C1CC1CC

| product | reaction energy (kcal/mol) | barrier (kcal/mol) | kind |
|---|---|---|---|
| CC[C@H]1C[C@@]12CC=C=N[C@H](N)O2 | -84 ± 1 | 14 ± 1 |  |
| CC[C@H]1C[C@@]12C[C@H]2C#N.NC=O | -108 ± 1 | 15 ± 2 |  |
| C#CN1O[C@H]1N[C@@]1(C)C[C@@H]1CC | -31 ± 1 | 57 ± 1 | addition |


C=C(N=O)C(C)=N

| product | reaction energy (kcal/mol) | barrier (kcal/mol) | kind |
|---|---|---|---|
| CC(=N)C1=NOC1 | -6 ± 2 | 30 ± 2 | ring closure (ring of 4) |
| CC1=C(N=O)CN1 | +10 ± 2 | 40 ± 2 | ring closure (ring of 4) |
| C=C([NH-])C(C)=[N+]=O | +28 ± 2 | 64 ± 2 | [1,4] hydrogen shift |
| CCC(=C=N)N=O | +4 ± 2 | 92 ± 2 | [1,3] shift of a group |


CCCC(C)N(C)CN

| product | reaction energy (kcal/mol) | barrier (kcal/mol) | kind |
|---|---|---|---|
| C=N.CCCC(C)NC | +18 ± 1 | 52 ± 1 |  |
| C=CCCC.CNCN | +19 ± 1 | 67 ± 1 |  |
| C/C=C/CC.CNCN | +17 ± 1 | 74 ± 1 |  |